Computed reactions, easiest found (electronic energies, gas phase; reactants and products apart; from a machine-learned potential)

reaction, barrier, reaction energy (kJ/mol)
CC1=C(/C(F)=C/Br)CC1 >> C=C(C)C(=C)/C(F)=C/Br  157 ± 3  -12 ± 3
CC1=C(/C(F)=C/Br)CC1 >> C=C1CC/C1=C(\F)CBr  178 ± 3  6 ± 3
CC1=C(/C(F)=C/Br)CC1 >> CC1=CC/C1=C(/F)CBr  329 ± 3  5 ± 3
CC1=C(/C(F)=C/Br)CC1 >> CC1=CC/C1=C(\F)CBr  330 ± 3  6 ± 3
CC1=C(/C(F)=C/Br)CC1 >> C[C@@]12C[C@H]1/C2=C(/F)CBr  342 ± 3  117 ± 3
CC1=C(/C(F)=C/Br)CC1 >> CC1=CCC1=C=CBr.F  370 ± 3  116 ± 3
C=CC1=C(C(C)S)OCN1 >> C=C/C([NH+]=C)=C(/[O-])C(C)S  98 ± 3  39 ± 3
C=CC1=C(C(C)S)OCN1 >> C/C=C1/NCO/C1=C(/C)S  172 ± 3  5 ± 3
C=CC1=C(C(C)S)OCN1 >> C/C=C1\OCN\C1=C\CS  182 ± 3  5 ± 3
C=CC1=C(C(C)S)OCN1 >> C/C=C1\NCO[C@@]12S[C@H]2C  218 ± 3  1 ± 3
C=CC1=C(C(C)S)OCN1 >> C=C=C1NCO/C1=C/C.S  236 ± 9  156 ± 3
C=CC1=C(C(C)S)OCN1 >> CC/C=C1/NCO/C1=C\S  300 ± 3  4 ± 3
C=CC1=C(C(C)S)OCN1 >> C=C[C@@H](N=C)C(=O)[C@H](C)S  328 ± 3  17 ± 3
CSC1(S)CO1.CSNC(C)=O >> CSC1(SC(C)=O)CO1.CSN  161 ± 4  31 ± 4
CC1N(N)C(=S)C1(C)C >> C/C=[N+](/N)C([S-])=C(C)C  210 ± 3  122 ± 3
CC1N(N)C(=S)C1(C)C >> C=CC(C)(C)C(=S)NN  225 ± 3  12 ± 3
CC1N(N)C(=S)C1(C)C >> CC([N-]N)C(C)(C)C#[S+]  277 ± 9  256 ± 9
CC1N(N)C(=S)C1(C)C >> C[C-]1N([NH3+])C(=S)C1(C)C  344 ± 3  333 ± 3